Easiest reactions found, calculated (gas phase, electronic energies; reactants and products apart; from a machine-learned potential)

**C=CC(=C)C.N#CC1=CC(=O)NC1=O**
  CC1=CC[C@H]2C(=O)NC(=O)[C@@]2(C#N)C1   barrier 9 ± 1 kcal/mol   energy change -47 ± 1 kcal/mol
  CC1=CCC(C2=CC(=O)NC2=O)=NC1   barrier 28 ± 1 kcal/mol   energy change -30 ± 1 kcal/mol
  C=C(C)[C@H]1C[C@@]2(C#N)C=C(NC2=O)O1   barrier 60 ± 1 kcal/mol   energy change 51 ± 1 kcal/mol
  C=C(C)[C@H]1COC2=C(C#N)[C@@H]1C(=O)N2   barrier 62 ± 1 kcal/mol   energy change 50 ± 1 kcal/mol


**C#[N+][O-].O=C1C=C(CCO)C(=O)N1**
  O=C1NC(=O)[C@]2(CCO)C=NO[C@H]12   barrier 10 ± 1 kcal/mol   energy change -41 ± 1 kcal/mol
  O=C1C=C(CCO)C2(N1)OC=NO2   barrier 20 ± 1 kcal/mol   energy change -23 ± 1 kcal/mol
  O=C1C=C(CCO)C(=O)N1/C=N\O   barrier 30 ± 1 kcal/mol   energy change -27 ± 1 kcal/mol
  C#N.O=C1NC(=O)[C@]2(CCO)O[C@H]12   barrier 50 ± 1 kcal/mol   energy change -33 ± 1 kcal/mol


**CNPCC#CC1CCO1**
  C=C=C=CCCOPNC   barrier 50 ± 1 kcal/mol   energy change -14 ± 1 kcal/mol
  C=CC#CCPNC.C=O   barrier 55 ± 2 kcal/mol   energy change 8 ± 1 kcal/mol
  C=C.CNPCC#CC=O   barrier 67 ± 1 kcal/mol   energy change 8 ± 1 kcal/mol
  CNPCC#C/C=C/CO   barrier 90 ± 1 kcal/mol   energy change -12 ± 1 kcal/mol


**CC(O)(C=O)C(N)=O**
  C/C(O)=C/O.N=C=O   barrier 46 ± 1 kcal/mol   energy change 26 ± 1 kcal/mol
  CC(O)(C=O)C(=N)O   barrier 49 ± 1 kcal/mol   energy change 14 ± 1 kcal/mol
  CC(=O)C=O.N.[C-]#[O+]   barrier 60 ± 1 kcal/mol   energy change 33 ± 1 kcal/mol
  C=O.CC(=O)C(N)=O   barrier 105 ± 1 kcal/mol   energy change 22 ± 1 kcal/mol


**Br.O=C1C=CC(=O)N1**
  O=C1C=CC(O)(Br)N1   barrier 14 ± 1 kcal/mol   energy change 3 ± 1 kcal/mol
  O=C1CC(Br)C(=O)N1   barrier 42 ± 1 kcal/mol   energy change -18 ± 1 kcal/mol


**CC#CCC#[O+]**
  CC=C=CC#[O+]   barrier 46 ± 1 kcal/mol   energy change -11 ± 1 kcal/mol
  C=C=C1CC1=[OH+]   barrier 66 ± 1 kcal/mol   energy change 33 ± 1 kcal/mol


**C=[N+]=[N-].O=C1C=CC(=O)N1**
  O=C1NC(=O)[C@H]2CN=N[C@@H]12   barrier 7 ± 1 kcal/mol   energy change -36 ± 1 kcal/mol
  O=C1C=CC2(N=NCO2)N1   barrier 27 ± 1 kcal/mol   energy change -10 ± 1 kcal/mol


**CCO.O=C1C=C(CF)C(=O)N1**
  CCOC1(O)NC(=O)C=C1CF   barrier 37 ± 1 kcal/mol   energy change -1 ± 1 kcal/mol
  CCOC1(O)C=C(CF)C(=O)N1   barrier 40 ± 1 kcal/mol   energy change -1 ± 1 kcal/mol
  CCO[C@H]1C(=O)NC(=O)[C@@H]1CF   barrier 44 ± 1 kcal/mol   energy change -17 ± 1 kcal/mol
  CCOC(=O)/C=C(/CF)C(N)=O   barrier 52 ± 1 kcal/mol   energy change -12 ± 1 kcal/mol